Ring opening: 14 computed examples (gas phase, electronic energies; closed-shell steps only; from a machine-learned potential)

(reaction energy, barrier; eV)
FC1=C2N[C@H]2[C@@H]1Br>>FC1=[C-][NH+]=CC1Br  -1.35 ± 0.02  0.08 ± 0.02
CC1=C(N)/C(=C(/C)O)COO1>>CC(=O)C(=[NH2+])/C(C[O-])=C(/C)O  +0.09 ± 0.09  0.33 ± 0.03
OC/N=N\C1OP1O>>[O-]/[P+](O)=C\N=N/CO  -0.63 ± 0.02  0.46 ± 0.02
NCSC1=C(O)NO1>>N=C(O)C(=O)SCN  -3.33 ± 0.02  0.71 ± 0.09
CNC1=C=NC(=S)P1>>CNC(C#N)=[PH]=C=S  -0.63 ± 0.09  0.84 ± 0.09
OC1=CN(C#CBr)C1>>C=C(O)/C=N/C#CBr  -1.05 ± 0.03  1.11 ± 0.02
FC1=CC2CC=C12>>C=CC1=CC=C1F  -0.39 ± 0.02  1.16 ± 0.03
C=C1C(CS)=NC1(C)C=O>>C=C=C(CS)/N=C(/C)C=O  +0.47 ± 0.03  1.45 ± 0.03
C=CCC1=C(F)C1S>>C=CC/C([C]F)=C/S  +0.50 ± 0.02  1.56 ± 0.03
O=C(Cl)C1=C(F)CC1>>C=C(F)C(=C)C(=O)Cl  -0.23 ± 0.02  1.57 ± 0.02
CC1C=NC(F)=NC1>>C=N/C(F)=N\C=C\C  +0.88 ± 0.02  1.74 ± 0.03
CC1=C[C@](C)(F)[C@@H]1O>>CC(=C/O)/C=C(\C)F  -0.30 ± 0.02  1.86 ± 0.02
NCC1([SiH3])NCON1>>C=[NH+]C([SiH3])(CN)N[O-]  +2.19 ± 0.09  2.37 ± 0.09
O=C(O)C1=NCCNC1>>C=N/C(C[NH+]=C)=C(/[O-])O  +2.41 ± 0.03  3.26 ± 0.09